Calculated reactions, lowest barriers found (gas phase, electronic energies; relative to separate molecules; closed-shell steps only; machine-learned potential, ±0.8 kcal/mol)

CC(=N)C1=CC1.CCC(C)CBr

| product | barrier (kcal/mol) | reaction energy (kcal/mol) |
|---|---|---|
| C/C(N)=C1\C[C@@H]1CC[C@H](C)CBr | 67.2 | -34.7 |